Loss of methanethiol, calculated reaction energy and barrier (gas phase, no zero-point energy; products apart; closed-shell steps only; machine-learned potential)

reaction energy, barrier in kcal/mol
- C=C(N(C)CN)C(C)(O)SC → C=C(C(C)=O)N(C)CN.CS: 10.2 ± 0.8, 46.1 ± 0.8
- CS/C(C)=C/CCl → C=C=CCCl.CS: 36.6 ± 0.5, 87.5 ± 0.5
- CSC(C)(O)C(=C=S)C=N → CC(=O)C(=C=S)C=N.CS: 5.5 ± 0.7, 44.1 ± 0.7
- C=C(C)/C(CSC)=N/C → C=NC(=C)C(=C)C.CS: 22.3 ± 0.6, 58.8 ± 0.6
- CS[C@@](O)(CBr)[C@H](C)F → CC(F)C(=O)CBr.CS: 13.0 ± 0.6, 48.2 ± 0.6
- CCOC/N=C\SC → CS.[C-]#[N+]COCC: 25.0 ± 0.6, 64.6 ± 0.6
- C/N=C(/C)SC → C=C=NC.CS: 34.9 ± 0.4, 61.5 ± 0.5
- C/C=C(\CPOC)SC → CC#CCPOC.CS: 34.5 ± 0.6, 85.5 ± 0.6
- CSC1CCP1SC → CS.CSP1C=CC1: 24.4 ± 0.6, 70.7 ± 2.1
- C/N=C(\CSC)SC → C=NC(=C)SC.CS: 27.9 ± 0.6, 61.5 ± 0.6